Calculated reactions (gas phase, no zero-point energy; ±0.5 kcal/mol)

NP1[CH:2]([NH:1]N)[NH:3]1>>NP(/[CH:2]=[N:1]/N)[NH2:3]
broken N1–H4, C2–N3; formed N3–H4
barrier 30 kcal/mol

NNC1[NH:1][P:2]1[NH2:3]>>NNC([NH2:1])[P:2]=[NH:3]
broken N1–P2, N3–H4; formed N1–H4
barrier 44 kcal/mol

NNC1[NH:1][P:2]1[NH2:3]>>NNC1[N:1]=[P:2]1.[NH3:3]
broken N1–H4, P2–N3; formed N3–H4
barrier 48 kcal/mol

NP1C([NH:1]N)[NH:2]1>>NP1C([NH2+:1]N)[N-:2]1
broken N2–H3; formed N1–H3
barrier 50 kcal/mol

N[NH:1][CH:2]1[NH:3][P:4]1N>>N/[N:1]=[CH:2]/[NH2+:3][P-:4]N
broken N1–H5, C2–P4; formed N3–H5
barrier 60 kcal/mol